Isomers, calculated energies in kJ/mol (gas phase, electronic energies; best shapes found; from a machine-learned potential)

| isomer | energy |
|---|---|
| CC1=C2CCC=C2C(F)NC1 | 0 |
| C=C1CNC(F)C2=C1CCC2 | 7 ± 3 |
| F[C@@H]1NC[C@@H]2C[C@@]23CCC=C13 | 78 ± 3 |
| C[C@@]12CN[C@@H](F)C3=CC[C@@H]1[C@H]32 | 120 ± 3 |
| C=C[C@@]12C(=C)[C@]1(C)CN[C@H]2F | 164 ± 3 |

| isomer | energy |
|---|---|
| CS(=O)(=O)CSC(=O)CC(F)F | 0 |
| CS(=O)(=O)CS/C(O)=C/C(F)F | 62 ± 4 |
| CS(=O)(O)=CSC(=O)CC(F)F | 142 ± 4 |
| CS(=O)([O-])=C/[S+]=C(\O)CC(F)F | 166 ± 4 |
| C=S(=O)(O)CSC(=O)CC(F)F | 193 ± 4 |
| CS1(=O)=CSC(O)(CC(F)F)O1 | 203 ± 4 |
| C=S1(=O)CSC(O)(CC(F)F)O1 | 216 ± 4 |

| isomer | energy |
|---|---|
| CC(=O)OCSC(=O)CC(F)F | 0 |
| CC(=O)OCS/C(O)=C/C(F)F | 73 ± 4 |
| C=C(O)OCSC(=O)CC(F)F | 120 ± 4 |

| isomer | energy |
|---|---|
| CSCSC(=O)CC=O | 0 |
| CSCSC(=O)/C=C/O | 10 ± 3 |
| CSCS/C(O)=C/C=O | 13 ± 3 |

| isomer | energy |
|---|---|
| C=C(C)C1=CC1C(=O)F | 0 |
| CC(CC(=O)F)=C1C=C1 | 55 ± 3 |
| CC1=C=CC=C(F)OC1 | 61 ± 3 |
| C=C(C)C1=CC/1=C(/O)F | 151 ± 3 |

| isomer | energy |
|---|---|
| CCSCC(C)=N | 0 |
| C=C(N)CSCC | 12 ± 2 |
| C=C([NH3+])[CH-]SCC | 225 ± 2 |

| isomer | energy |
|---|---|
| O=C(O)CCSCC(=O)Cl | 0 |
| O=C(O)CCSC(=O)CCl | 1 ± 3 |
| O=C(O)CCS/C(O)=C\Cl | 78 ± 3 |
| O=C(CCl)SCC=C(O)O | 94 ± 3 |
| OC1=CCSC(O)(CCl)O1 | 114 ± 3 |

| isomer | energy |
|---|---|
| CC#CCSC(C)=O | 0 |
| CC#CCOC(C)=S | 54 ± 2 |
| C=C=C1CSC(C)O1 | 56 ± 2 |
| C=C(O)SCC#CC | 88 ± 2 |
| CC1=C=CSC1(C)O | 166 ± 9 |

| isomer | energy |
|---|---|
| COC(=O)CC(=O)SC | 0 |
| COC(=O)/C=C(\O)SC | 20 ± 3 |
| CO/C(O)=C/C(=O)SC | 32 ± 3 |
| COC(=O)CC(=S)OC | 55 ± 3 |
| COC(=O)/C=C(/O)SC | 60 ± 3 |

| isomer | energy |
|---|---|
| C=C(O)/C(=N/C)OC | 0 |
| C/N=C/C(=O)COC | 20 ± 2 |
| C/N=C\C(=O)COC | 48 ± 2 |
| CN=C=C(O)COC | 115 ± 2 |